Isomers by computed energy, kJ/mol (electronic energies, gas phase; best shapes found)

| isomer | energy |
|---|---|
| CC(=O)/C=C/P | 0 |
| C/C(C=O)=C\P | 6 ± 2 |
| C[C@]12O[C@H]1[C@H]2P | 247 ± 2 |

| isomer | energy |
|---|---|
| O=C1C=C(O)C(=S)O1 | 0 |
| O=C=CC(=O)C(=O)S | 51 ± 2 |
| O=C1OC1C(O)=C=S | 265 ± 2 |

| isomer | energy |
|---|---|
| CO/C(CCC(=O)CS)=N\Cl | 0 |
| C=C(OC)N(Cl)OC1(C)CS1 | 261 ± 3 |
| C=C(CS)ON(Cl)C(=C)OC | 275 ± 3 |

| isomer | energy |
|---|---|
| CCC1=CCOC1=S | 0 |
| CCc1ccoc1S | 12 ± 2 |
| CCC(=C=S)CC=O | 97 ± 2 |
| CCC(=C=S)/C=C\O | 115 ± 2 |

| isomer | energy |
|---|---|
| CC1BN1C | 0 |
| CC1[BH-]2C[NH+]21 | 38 ± 1 |
| BC/N=C/C | 48 ± 1 |
| BC(C)N=C | 70 ± 1 |
| C=[N+]=C[BH2-]C | 128 ± 2 |

| isomer | energy |
|---|---|
| CC(=O)[C@H]1CCC[C@@]1(C)F | 0 |
| CCC/C(C(C)=O)=C(/C)F | 66 ± 3 |
| C=C(F)/C(CCC)=C(/C)O | 107 ± 3 |